Easiest reactions found, calculated (electronic energies, gas phase; reactants and products apart; machine-learned potential, ±0.7 kcal/mol)

reaction, barrier, reaction energy (kcal/mol)
C=C(N)/C=N\O.C=CSC(O)S>>C[C@H](CC(=N)/C=N\O)S[C@@H](O)S  34.1  -27.5
C=C(N)/C=N\O.C=CSC(O)S>>C=C(N)[C@H](CCS[C@@H](O)S)N=O  39.3  -7.5
CCC(=N)C(=C=O)OC>>COC1C(=N)CCC1=O  47.8  -23.1
CCC(=N)C(=C=O)OC>>CCC#N.C[OH+]C#C[O-]  62.9  79.3
CCC(=N)C(=C=O)OC>>COC1=C(N)C(C)C1=O  67.6  -13.6